Calculated start, saddle point and product (electronic energies, gas phase; ±3 kJ/mol)

COC/[O+]=C(\C)CCBr → C=[O+]COC(C)CCBr ([1,5] hydrogen shift)

Reactant (Å):
C 0.385 -2.290 -1.325
Br 2.041 -2.035 -0.347
C -0.074 -0.969 -1.902
C -0.405 0.070 -0.889
C -0.238 1.495 -1.230
O -0.815 -0.351 0.221
H -0.330 -2.717 -0.631
H 0.598 -2.996 -2.118
H 0.659 -0.556 -2.592
H -0.999 -1.109 -2.480
H 0.809 1.736 -1.013
H -0.860 2.165 -0.648
H -0.391 1.631 -2.298
C -1.158 0.623 1.379
O -0.103 1.372 1.691
C 0.874 0.726 2.537
H -1.469 -0.094 2.133
H -1.973 1.227 0.995
H 1.378 -0.067 1.987
H 1.578 1.498 2.818
H 0.383 0.326 3.422

Transition state (Å), 128 kJ/mol above it:
C 0.754 -2.221 -0.628
Br 2.338 -1.993 0.483
C 0.411 -0.939 -1.358
C -0.082 0.191 -0.485
C -0.095 1.565 -1.102
O -1.238 -0.197 0.164
H -0.042 -2.559 0.027
H 1.004 -3.007 -1.331
H 1.268 -0.589 -1.931
H -0.398 -1.147 -2.065
H 0.864 1.766 -1.572
H -0.299 2.347 -0.374
H -0.874 1.590 -1.865
C -1.706 0.688 1.134
O -0.559 1.267 1.826
C 0.493 0.512 1.802
H -2.315 0.124 1.832
H -2.222 1.549 0.720
H 0.775 0.283 0.397
H 1.413 1.015 2.080
H 0.399 -0.561 1.960

Product (Å), at 48 kJ/mol:
C 0.838 -1.925 -0.449
Br 2.170 -1.289 0.849
C 0.426 -0.843 -1.421
C -0.006 0.464 -0.791
C -0.646 1.402 -1.786
O -0.964 0.129 0.266
H 0.011 -2.289 0.150
H 1.327 -2.759 -0.943
H 1.241 -0.625 -2.112
H -0.400 -1.250 -2.010
H 0.066 1.635 -2.576
H -0.941 2.343 -1.323
H -1.524 0.940 -2.232
C -1.057 1.040 1.237
O 0.067 0.827 2.294
C 0.370 -0.355 2.567
H -1.967 0.915 1.813
H -0.858 2.069 0.953
H 0.853 0.934 -0.307
H 1.101 -0.499 3.352
H -0.216 -1.180 2.178

Changing bonds at start, saddle and product (Å; atoms numbered as listed): C16–H19 1.09, 1.45, 3.19; C4–H19 3.39, 1.23, 1.09